Calculated start, saddle point and product (electronic energies, gas phase; from a machine-learned potential, ±1.9 kJ/mol)

CC(=O)O[C@@H](O)[C@@H](O)CCC(=O)O → CC(=O)O[C@@H](O)[C@@H]1CCC(O)(O)O1

Reactant (Å):
C 1.457 0.155 -0.545
O 1.625 1.521 -0.691
C 0.444 -0.091 0.563
O 1.002 0.313 1.797
C -0.891 0.585 0.281
O 0.954 -0.351 -1.799
C 1.149 -1.663 -2.039
C 0.606 -2.043 -3.384
O 1.684 -2.413 -1.262
C -1.863 0.411 1.438
C -1.584 1.345 2.584
O -0.959 2.374 2.524
O -2.169 0.922 3.720
H 2.388 -0.361 -0.314
H 2.440 1.690 -1.168
H 0.308 -1.170 0.643
H 0.982 1.276 1.821
H -1.317 0.156 -0.625
H -0.732 1.647 0.096
H 1.089 -1.448 -4.156
H -0.460 -1.824 -3.419
H 0.777 -3.098 -3.558
H -2.883 0.631 1.116
H -1.869 -0.611 1.817
H -1.971 1.588 4.391

Transition state (Å), 177 kJ/mol above it:
C 1.262 0.206 -0.415
O 1.357 1.579 -0.556
C 0.111 -0.114 0.520
O 0.398 0.392 1.805
C -1.223 0.491 0.079
O 0.971 -0.342 -1.718
C 1.342 -1.623 -1.928
C 1.020 -2.044 -3.330
O 1.857 -2.317 -1.089
C -2.058 0.515 1.350
C -1.187 1.076 2.438
O -0.649 2.262 2.348
O -1.465 0.610 3.652
H 2.183 -0.245 -0.051
H 2.225 1.799 -0.899
H 0.036 -1.203 0.585
H 0.264 1.649 1.873
H -1.693 -0.091 -0.710
H -1.066 1.506 -0.283
H 1.553 -1.408 -4.034
H -0.045 -1.917 -3.514
H 1.304 -3.080 -3.470
H -2.935 1.157 1.262
H -2.381 -0.483 1.640
H -0.978 1.166 4.273

Product (Å), at 26 kJ/mol:
C 1.105 0.109 -0.239
O 1.119 1.502 -0.219
C -0.101 -0.384 0.540
O 0.063 -0.002 1.902
C -1.436 0.211 0.062
O 0.981 -0.294 -1.612
C 1.478 -1.514 -1.922
C 1.334 -1.788 -3.387
O 1.965 -2.258 -1.113
C -2.132 0.543 1.375
C -0.965 0.906 2.275
O -0.509 2.217 2.103
O -1.288 0.739 3.597
H 2.019 -0.315 0.170
H 1.991 1.810 -0.476
H -0.097 -1.473 0.492
H 0.129 2.203 1.380
H -1.991 -0.493 -0.552
H -1.263 1.112 -0.524
H 1.901 -1.052 -3.954
H 0.291 -1.693 -3.678
H 1.697 -2.786 -3.603
H -2.843 1.360 1.310
H -2.620 -0.333 1.800
H -0.625 1.216 4.103

Changing bonds at start, saddle and product (Å; atoms numbered as listed): O4-H17 0.96, 1.27, 2.27; O4-C11 2.89, 1.84, 1.42; O12-H17 2.34, 1.20, 0.97


CC(C)C[C@@H](O)[C@H](C)O → CC(C)/C=C/C(C)O.O (loss of water)

Reactant (Å):
C -1.671 0.987 1.073
O -2.225 1.788 0.045
C -0.209 0.669 0.775
O 0.518 1.904 0.736
C 0.021 -0.021 -0.562
C -2.550 -0.231 1.238
C 1.244 -0.935 -0.599
C 2.543 -0.195 -0.308
C 1.328 -1.634 -1.950
H -1.681 1.550 2.020
H -1.583 2.480 -0.137
H 0.175 0.039 1.586
H 0.536 2.269 1.624
H 0.115 0.754 -1.326
H -0.861 -0.608 -0.822
H -2.616 -0.793 0.310
H -3.554 0.077 1.518
H -2.158 -0.883 2.018
H 1.106 -1.701 0.172
H 2.535 0.275 0.674
H 2.702 0.594 -1.045
H 3.391 -0.880 -0.355
H 2.173 -2.321 -1.984
H 1.460 -0.902 -2.749
H 0.421 -2.202 -2.163

Transition state (Å), 283 kJ/mol above it:
C -1.712 0.863 1.163
O -2.291 1.541 0.078
C -0.327 0.393 0.826
O 0.304 2.261 0.052
C 0.019 -0.135 -0.427
C -2.582 -0.339 1.496
C 1.217 -1.064 -0.591
C 2.516 -0.407 -0.139
C 1.321 -1.505 -2.044
H -1.647 1.517 2.037
H -1.602 2.173 -0.190
H 0.380 0.333 1.646
H 0.770 3.089 0.226
H 0.380 1.060 -0.660
H -0.825 -0.307 -1.090
H -2.659 -0.991 0.629
H -3.578 0.011 1.761
H -2.174 -0.903 2.334
H 1.051 -1.957 0.020
H 2.467 -0.058 0.892
H 2.740 0.455 -0.767
H 3.345 -1.111 -0.214
H 2.157 -2.189 -2.184
H 1.475 -0.641 -2.693
H 0.412 -2.011 -2.370

Product (Å), at 26 kJ/mol:
C -1.798 0.544 1.078
O -2.097 1.433 0.022
C -0.505 -0.203 0.874
O 0.299 2.959 0.598
C 0.211 -0.203 -0.252
C -2.961 -0.426 1.186
C 1.474 -0.981 -0.471
C 2.649 -0.037 -0.729
C 1.300 -1.945 -1.643
H -1.719 1.103 2.019
H -1.461 2.156 0.065
H -0.172 -0.800 1.718
H 0.854 3.511 0.047
H 0.688 2.080 0.553
H -0.149 0.384 -1.094
H -3.080 -0.950 0.239
H -3.878 0.116 1.407
H -2.785 -1.161 1.971
H 1.684 -1.560 0.432
H 2.831 0.610 0.129
H 2.445 0.595 -1.596
H 3.562 -0.595 -0.932
H 2.209 -2.520 -1.813
H 1.075 -1.392 -2.557
H 0.480 -2.637 -1.460

Bond lengths, start to saddle to product (Å; atoms in order): C3-O4 1.43, 2.12, 3.27; C5-H14 1.09, 1.27, 2.47; O4-H14 2.40, 1.40, 0.96


CCC(C)C1=C(O)CCC1=O → CC.CC=C1C(=O)CCC1=O (loss of ethane)

Reactant (Å):
C 2.132 1.315 -0.542
C 1.818 0.568 0.745
C 0.323 0.539 1.083
C 0.067 -0.206 2.393
C -0.528 0.001 -0.028
C -0.487 -1.192 -0.655
O 0.360 -2.218 -0.457
C -1.526 -1.385 -1.715
C -2.299 -0.064 -1.697
C -1.623 0.776 -0.619
O -1.944 1.906 -0.313
H 3.208 1.390 -0.700
H 1.699 0.811 -1.405
H 1.722 2.324 -0.510
H 2.340 1.035 1.583
H 2.218 -0.451 0.685
H -0.001 1.575 1.214
H 0.367 -1.255 2.325
H 0.631 0.246 3.208
H -0.990 -0.183 2.651
H 0.991 -1.978 0.228
H -1.047 -1.589 -2.673
H -2.146 -2.249 -1.475
H -2.251 0.470 -2.645
H -3.349 -0.189 -1.443

Transition state (Å), 275 kJ/mol above it:
C 2.050 0.831 -0.807
C 1.965 0.142 0.538
C 0.034 0.437 1.282
C 0.052 -0.389 2.536
C -0.849 0.119 0.220
C -0.617 -1.057 -0.488
O 0.366 -1.803 -0.199
C -1.481 -1.153 -1.720
C -2.273 0.163 -1.715
C -1.692 1.001 -0.568
O -1.916 2.182 -0.384
H 3.056 1.204 -0.995
H 1.794 0.142 -1.611
H 1.363 1.675 -0.860
H 2.189 0.808 1.366
H 2.700 -0.670 0.642
H 0.188 1.502 1.434
H -0.008 -1.450 2.311
H 0.937 -0.192 3.139
H -0.826 -0.114 3.124
H 1.123 -0.821 0.423
H -0.845 -1.262 -2.599
H -2.114 -2.039 -1.665
H -2.174 0.723 -2.643
H -3.337 0.018 -1.531

Product (Å), at 66 kJ/mol:
C 2.095 0.438 -1.273
C 2.535 -0.234 0.019
C -0.694 0.614 1.749
C -0.080 -0.247 2.791
C -1.097 0.235 0.526
C -1.012 -1.101 -0.112
O -0.639 -2.137 0.395
C -1.451 -0.968 -1.565
C -2.088 0.417 -1.703
C -1.700 1.184 -0.446
O -1.867 2.370 -0.273
H 2.823 1.179 -1.601
H 1.982 -0.290 -2.077
H 1.143 0.954 -1.149
H 2.645 0.495 0.822
H 3.495 -0.732 -0.108
H -0.837 1.666 1.985
H 0.050 -1.268 2.450
H 0.884 0.169 3.089
H -0.710 -0.238 3.682
H 1.815 -0.985 0.344
H -0.554 -1.059 -2.177
H -2.108 -1.795 -1.826
H -1.770 0.969 -2.584
H -3.178 0.365 -1.727

Bond lengths, start to saddle to product (Å; atoms in order): C2-C3 1.53, 2.09, 3.76; O7-H21 0.96, 1.39, 2.71; C2-H21 2.73, 1.28, 1.09